Computed reactions and their energies (electronic energies, gas phase; products apart, ions in contact; ±0.6 kcal/mol)

C=C(CF)C(C)CS

| product | reaction energy (kcal/mol) |
|---|---|
| C/C=C(/C)CF.C=S | 26.3 |
| C[C@H]1CSC[C@@H]1CF | -18.9 |
| C=C(C)C(=C)CF.S | 16.8 |
| C=C(CC)CF.C=S | 27.2 |
| C[C@]1(CF)C[C@H]1CS | 5.1 |

C=CC(=C)/N=C/NCC

| product | reaction energy (kcal/mol) |
|---|---|
| CCN/C=N/C1=CCC1 | 7.8 |
| C=C/C(C)=N/[C]NCC | 24.3 |
| C=CC(=C)N/C=N/CC | 2.4 |
| C#C.C=C=NCNCC | 63.7 |

C=C(O)C(C)(Br)NCN

| product | reaction energy (kcal/mol) |
|---|---|
| C=C(O)/C(C)=N\C[NH3+].[Br-] | 6.4 |
| C=C(NC[NH3+])C(C)=O.[Br-] | -3.6 |
| C[C@]1(O)NCN[C@]1(C)Br | -15.8 |
| C#CC(C)(Br)NCN.O | 32.1 |